Easiest reactions found, calculated (electronic energies, gas phase; relative to separate molecules; from a machine-learned potential, ±0.8 kcal/mol)

**ClC#CC1=CS1.FC1(Cl)C=C1**
* FC1(Cl)C2C3[C-](C#CCl)[S+]3C21, energy change -25.5 kcal/mol; activation energy 7.5 kcal/mol  ([2+2] cycloaddition)
* F[C@@]1(Cl)[C@@H]2[C@H]1C(Cl)=C=C1S[C@@H]12, energy change -62.9 kcal/mol; activation energy 21.5 kcal/mol  ([4+2] cycloaddition)